[1,3] hydrogen shift, calculated (gas phase, no zero-point energy; closed-shell steps only; ±0.03 eV)

barrier, reaction energy in eV
CC1(Br)ONC1=S | CC1(Br)ON=C1S | 1.98 | 0.03
O=C(CCCl)OC[SiH3] | O/C(=C\CCl)OC[SiH3] | 3.40 | 1.06
C/C=N/C(F)=N\C#N | C=CN/C(F)=N\C#N | 3.01 | -0.06
CS(=O)COC(=O)CF | [CH2-][S+](O)COC(=O)CF | 2.22 | 1.19
CP(C)(=O)CC(=O)OCCl | C=P(C)(O)CC(=O)OCCl | 2.58 | 1.68
C=C(N)C(C)(C)C(C)=S | CC(=N)C(C)(C)C(C)=S | 2.79 | -0.16